Loss of methane, calculated (electronic energies, gas phase; relative to separate molecules; closed-shell steps only)

barrier in kcal/mol
CCCC(C)(O)C1CC1 | C.CCCC(O)=C1CC1 | 122.4 ± 0.4
C[C@H](O)[C@@H](O)C=S | C.O=CC(O)C=S | 88.7 ± 0.5
CC=C=C(CO)C(C)O | C.CC=C=C(C=O)CO | 93.8 ± 0.4
C[Si](C)(C)CC=O | C.C[Si](C)=CC=O | 74.8 ± 0.5
CCNC(C)(F)OCC | C.CC/N=C(/F)OCC | 102.0 ± 0.6
C=C/C=N\C(C)CC | C.C=C=C/N=C/CC | 82.6 ± 0.6
CC(=O)Cc1ccccc1 | C.O=C=Cc1ccccc1 | 83.6 ± 0.4
CP(C)(=O)/C=C/CCO | C.C[P+]([O-])=C=CCCO | 102.3 ± 0.6
CC1OP(C)CO/C1=N/O | C.CP1COC(N=O)=CO1 | 69.7 ± 0.7
[BH3-][O+](C)COCN(C)C | BOCOCN(C)C.C | 64.3 ± 0.7
CC(=O)B(O)O.Cl | C.OB(O)Cl.[C-]#[O+] | 46.2 ± 0.5
CC(=O)C1(C)COPC1 | C.CC12COP(C1)C2=O | 82.4 ± 0.6
CC(O)CP(C)S | C.CC(O)CP=S | 78.0 ± 0.5
C=C(SC)C(C)(O)CBr | C.C=C(SC)C(=O)CBr | 91.4 ± 0.6
CC(=O)CC(=O)CN | C.NCC(=O)C=C=O | 87.6 ± 0.6
C[SiH2]/C=N/C(C)(C)S | C.C[SiH2]/C=N/C(C)=S | 88.7 ± 0.6
CC/N=C(\C)N(N)CO | C.C=NC(=C)N(N)CO | 82.9 ± 0.6
CC(=O)NC/C=C\P(C)(C)=O | C.CP(C)(=O)/C=C\CN=C=O | 91.2 ± 0.8
CN(C)C(=O)CC(C)(C)C | C.CC(C)=CC(=O)N(C)C | 104.7 ± 0.7
COCC(=O)CF | C.O=CC(=O)CF | 87.6 ± 2.1
CC(=O)CCl | C.O=C=CCl | 89.5 ± 0.3
CC(=O)O.O=CCS | C.O=C=O.OC1CS1 | 64.0 ± 0.6
CC(=O)NCC=O | C.O=C=NCC=O | 88.8 ± 0.5
CC(=O)Nc1ccc(C(F)(F)F)cc1 | C.O=C=Nc1ccc(C(F)(F)F)cc1 | 84.0 ± 1.0
CC(N)=O | C.N=C=O | 85.6 ± 0.3